Lowest calculated barriers found (gas phase, electronic energies; products apart; closed-shell steps only)

NC[C@@H](Cc1cccs1)[C@@H]1CO1

| product | barrier (kcal/mol) | reaction energy (kcal/mol) |
|---|---|---|
| NCC(CC=O)Cc1cccs1 | 60.9 ± 2.2 | -22.1 ± 0.8 |
| CC(=O)C(CN)Cc1cccs1 | 63.6 ± 2.2 | -28.6 ± 0.8 |
| NC[C@@H](C=C=C/C=C\S)[C@@H]1CO1 | 97.0 ± 0.8 | 50.2 ± 0.9 |
| C=N.c1csc(CCC2CO2)c1 | 110.8 ± 0.8 | 23.4 ± 0.8 |

NCC(CO)CCO

| product | barrier (kcal/mol) | reaction energy (kcal/mol) |
|---|---|---|
| C=C(CO)CCO.N | 68.6 ± 0.6 | 12.7 ± 0.6 |
| C=C(CN)CCO.O | 75.0 ± 0.6 | 11.0 ± 0.6 |
| C=CC(CN)CO.O | 76.0 ± 0.6 | 13.5 ± 0.6 |
| C=O.CC(CN)CO | 93.7 ± 0.6 | 19.1 ± 0.6 |
| C=O.NCCCCO | 95.9 ± 0.6 | 21.7 ± 0.6 |
| C=N.OCCCCO | 106.9 ± 0.6 | 22.5 ± 0.6 |
| NC(CO)CCCO | 122.0 ± 0.6 | -2.1 ± 0.6 |

CN(C)CC(C#N)CN

| product | barrier (kcal/mol) | reaction energy (kcal/mol) |
|---|---|---|
| C=N.CN(C)CC=C=N | 57.2 ± 0.6 | 49.3 ± 0.6 |
| C=C(C#N)CN(C)C.N | 60.6 ± 0.6 | 14.2 ± 0.6 |
| CN(C)CC1[C]NNC1 | 88.0 ± 0.6 | 58.2 ± 0.6 |
| CN1CC(=N)C(CN)C1 | 95.0 ± 0.7 | -1.2 ± 0.6 |
| C=N.CN(C)CCC#N | 103.7 ± 0.6 | 23.1 ± 0.6 |

CC(CN)CCO

| product | barrier (kcal/mol) | reaction energy (kcal/mol) |
|---|---|---|
| C=CC(C)CN.O | 73.2 ± 0.5 | 13.3 ± 0.5 |
| C=C(C)CCO.N | 73.7 ± 0.5 | 13.5 ± 0.5 |
| C=CCCO.CN | 86.0 ± 2.1 | 27.3 ± 0.5 |
| C=O.CC(C)CN | 92.9 ± 0.5 | 20.5 ± 0.5 |
| C=N.CCCCO | 107.2 ± 0.5 | 24.8 ± 0.5 |
| C=C.CC(O)CN | 110.8 ± 0.5 | 22.4 ± 0.5 |
| CC(C)(N)CCO | 114.6 ± 0.5 | -2.1 ± 0.5 |
| CCC(N)CCO | 124.4 ± 0.6 | 1.4 ± 0.5 |

CC(CN)C(F)F

| product | barrier (kcal/mol) | reaction energy (kcal/mol) |
|---|---|---|
| C=C(C)C(F)F.N | 63.8 ± 0.5 | 13.9 ± 0.5 |
| C/C(=C\F)CN.F | 66.8 ± 0.5 | 19.8 ± 0.5 |
| C/C(=C/F)CN.F | 69.7 ± 0.5 | 20.3 ± 0.5 |
| C/C=C\F.F.[CH]N | 81.8 ± 0.5 | 79.0 ± 0.5 |
| C[C@@H](F)[C@@H](F)CN | 98.9 ± 0.5 | 4.2 ± 0.5 |
| C=N.CCC(F)F | 106.2 ± 0.5 | 21.5 ± 0.5 |
| CCC(N)C(F)F | 122.6 ± 0.5 | -1.8 ± 0.5 |

C[Si](C)(C)C(CN)CC(=O)O

| product | barrier (kcal/mol) | reaction energy (kcal/mol) |
|---|---|---|
| C[Si](C)(C)C(C=C(O)O)CN | 36.2 ± 0.8 | 20.3 ± 0.8 |
| C[Si](C)(C)C1CNC(=O)C1.O | 41.8 ± 0.8 | 1.6 ± 0.8 |
| C[Si](C)(C)C1CNC(O)(O)C1 | 42.0 ± 0.8 | 6.9 ± 0.8 |
| CC(CN)[Si](C)(C)C.O=C=O | 78.8 ± 0.8 | -3.4 ± 0.8 |
| C[Si](C)(C)CC(N)CC(=O)O | 101.3 ± 0.8 | -2.8 ± 0.8 |
| C=N.C[Si](C)(C)CCC(=O)O | 102.2 ± 0.8 | 21.6 ± 0.8 |
| C[Si](C)(C)C(CN)CO.[C-]#[O+] | 104.5 ± 0.8 | 27.9 ± 0.8 |